Computed reactant, transition state and product (electronic energies, gas phase; machine-learned potential, ±3 kJ/mol)

COP(=O)(O)OCCC(C)=O → C=CC(C)=O.COP(=O)(O)O

22
reactant, positions in Å
C -0.9 -0.6 -1.0
O 0.0 0.4 -1.0
P 1.3 0.6 -0.1
O 1.0 0.2 1.3
O 1.7 2.1 -0.4
O 2.5 -0.2 -0.7
C 2.9 -0.0 -2.1
C -1.4 -1.0 0.3
C -2.0 0.1 1.1
C -2.0 -0.0 2.6
O -2.4 1.1 0.5
H -0.5 -1.5 -1.5
H -1.7 -0.3 -1.6
H 1.1 2.7 -0.1
H 3.2 1.0 -2.2
H 2.0 -0.2 -2.7
H 3.7 -0.7 -2.3
H -2.2 -1.8 0.2
H -0.6 -1.5 0.9
H -2.6 0.8 3.1
H -2.4 -1.0 2.9
H -1.0 0.0 2.9

22
transition state, 156 kJ/mol above the reactant
C -1.3 -0.5 -0.9
O 0.2 0.2 -1.4
P 1.4 0.4 -0.5
O 1.0 0.0 0.9
O 1.8 1.9 -0.6
O 2.7 -0.3 -0.9
C 3.2 -0.2 -2.2
C -1.4 -0.8 0.5
C -2.1 0.2 1.4
C -2.5 -0.3 2.7
O -2.3 1.3 1.0
H -1.3 -1.3 -1.6
H -1.9 0.4 -1.2
H 1.1 2.6 -0.5
H 3.6 0.9 -2.3
H 2.5 -0.4 -3.0
H 4.0 -0.9 -2.3
H -1.4 -1.8 0.8
H -0.0 -0.4 0.9
H -3.3 0.4 3.1
H -2.8 -1.3 2.8
H -1.6 -0.1 3.4

22
product, +37 kJ/mol relative to the reactant
C -1.8 -0.9 -0.5
O 0.5 0.6 -2.1
P 1.5 0.8 -1.0
O 1.0 0.4 0.4
O 2.0 2.3 -0.9
O 2.8 0.0 -1.1
C 3.6 0.2 -2.3
C -1.9 -1.2 0.8
C -2.4 -0.1 1.7
C -2.7 -0.6 3.1
O -2.6 1.0 1.3
H -1.4 -1.7 -1.2
H -2.1 0.0 -0.9
H 1.3 2.9 -1.2
H 4.0 1.2 -2.4
H 3.0 0.0 -3.2
H 4.4 -0.5 -2.3
H -1.6 -2.1 1.2
H 0.2 -0.1 0.4
H -3.1 0.2 3.7
H -3.3 -1.4 3.1
H -1.7 -0.9 3.6

Changing bonds at start, saddle and product (Å; atoms numbered as listed): C1–O2 1.44, 1.77, 3.16; C8–H19 1.09, 1.46, 2.36; O4–H19 2.43, 1.15, 0.97